[1,2] hydrogen shift, calculated reaction energy and barrier (electronic energies, gas phase; closed-shell steps only)

reaction energy, barrier in kcal/mol
- [CH2+]/C=C(/C)CO → C=CC(C)C=[OH+]: -7 ± 1, 15 ± 1
- S=C1COC1(Br)Br → [S-]C1C=[O+]C1(Br)Br: 52 ± 2, 54 ± 1
- C=C(C)C1=CON1 → C=C(C)C1[C]ON1: 40 ± 1, 62 ± 1
- FCC1=CCO1 → FCC1=[O+][CH-]C1: 42 ± 1, 63 ± 1
- C[C@H]1OCN2C[C@H]12 → CC1OC[NH+]2C[C-]12: 50 ± 1, 63 ± 1
- C[C@H]1C[C@@H](S)/C1=C/N → C[C@H]1C[C@@H](S)[C@H]1[C]N: 36 ± 1, 64 ± 1
- C/N=C(\C=O)CCO → C=[NH+]/C(=C\[O-])CCO: 12 ± 1, 65 ± 1
- C[C@H]1CC[C@]2(CN=CC2=N)C1 → C[C@H]1CC[C@]2(C=[NH+][CH-]C2=N)C1: 26 ± 1, 67 ± 1
- C=C1CN=CC1[SiH3] → C=C1CN[C]C1[SiH3]: 32 ± 1, 77 ± 1
- CCO/N=C\C(C)P → CCON[C]C(C)P: 40 ± 1, 79 ± 1
- C[C@H]1CC[C@]2(CN=CC2=N)C1 → C[C@H]1CC[C@]2(CN[C]C2=N)C1: 32 ± 1, 80 ± 1
- NNCCO/C=N/CC=O → N[NH2+][CH-]CO/C=N/CC=O: 58 ± 1, 85 ± 1